Isomers by computed energy, kcal/mol (gas phase, electronic energies; best shapes found; ±0.5 kcal/mol)

| isomer | energy |
|---|---|
| CCC(=S)C(=O)Br | 0.0 |
| O=C(Br)C1(S)CC1 | 5.8 |
| O=C1CCC1(S)Br | 7.9 |
| SC1=C(Br)OCC1 | 10.4 |
| OC1(Br)SC12CC2 | 31.9 |